Calculated barriers (gas phase, electronic energies; relative to separate molecules; closed-shell steps only)

reaction, barrier (kcal/mol)
C[SiH2]N(C)CC(C)C -> C[C@@H]1CN(C)[Si@@H](C)C1.[H][H] | 72 ± 1
C[SiH2]N(C)CC(C)C -> C=C(C)C.CN[SiH2]C | 78 ± 1
C[SiH2]N(C)CC(C)C -> C/N=C/C(C)C.C[SiH3] | 83 ± 1
C[SiH2]N(C)CC(C)C -> C=NCC(C)C.C[SiH3] | 84 ± 1
C/C=C/C1=CCCC1 -> C=CC1(/C=C/C)CC1 | 72 ± 2
C/C=C/C1=CCCC1 -> C=CC=C1CCCC1 | 76 ± 1
C/C=C/C1=CCCC1 -> CC/C=C1\C=CCC1 | 82 ± 1
C=C=C(C)Cl.O=C(O)c1conn1 -> C/C(Cl)=C1/CC2ON1N=C2C(=O)O | 29 ± 1
C=C=C(C)Cl.O=C(O)c1conn1 -> C/C(Cl)=C/COC(=O)c1conn1 | 34 ± 1
C=C=C(C)Cl.O=C(O)c1conn1 -> C=C1OC(O)=C2N=NO[C@@H]2[C@]1(C)Cl | 37 ± 1
C=C=C(C)Cl.O=C(O)c1conn1 -> C=C(Cl)C(=C)C1(C(=O)O)CON=N1 | 42 ± 1
C=C=C(C)Cl.O=C(O)c1conn1 -> C=C(Cl)C(=C)OC(O)c1conn1 | 54 ± 1
CC1(C)NCC1=O -> CC1(C)N[C@@H]2O[C@@H]21 | 53 ± 1
CC1(C)NCC1=O -> C=C=O.CC(C)=N | 54 ± 1
CC1(C)NCC1=O -> C=N.CC(C)=C=O | 55 ± 1
CC1(C)NCC1=O -> C=C(C)C(=O)CN | 68 ± 1
CC1(C)NCC1=O -> CC1(C)N2CC21O | 72 ± 1
FC1(Cl)CCCCC1=S -> Cl.FC1=CCCCC1=S | 55 ± 1
FC1(Cl)CCCCC1=S -> FC1(Cl)CCCC=C1S | 63 ± 1
FC1(Cl)CCCCC1=S -> C=CCC(F)(Cl)C(=C)S | 65 ± 1
FC1(Cl)CCCCC1=S -> F.S=C1CCCC=C1Cl | 66 ± 1
FC1(Cl)CCCCC1=S -> C=CCCC(F)(Cl)C=S | 70 ± 1
FC1(Cl)CCCCC1=S -> FC1(CCl)CCCC1=S | 84 ± 1
CNN(C)CS.Fc1nsos[nH]c1=S -> CN(CS)N(C)SC1NSOSN=C1F | 40 ± 1
CNN(C)CS.Fc1nsos[nH]c1=S -> CN(CS)NCC1(S)NSOSN=C1F | 65 ± 1